Computed reactions and their energies (gas phase, electronic energies; reactants and products apart; machine-learned potential, ±2 kJ/mol)

BrC1=[CH:1]C1.C[S+](C)[CH2-:2]>>C[S+](C)[CH2:2][CH:1]1C[C-]1Br
formed C1-C2
ΔE -83 kJ/mol

Br[C:2]1=[CH:1]C1.[CH2-][S+:3](C)[CH3:4]>>[CH2-][S+:3](C)[C:2]1(Br)C[CH:1]1[CH3:4]
broken S3-C4; formed C1-C4, C2-S3
ΔE -234 kJ/mol

CC(Cl)(NC[OH:3])/[C:2](C)=[N:1]/C>>C[C@@]1(Cl)NC[O:3][C@:2]1(C)[NH:1]C
broken O3-H4; formed N1-H4, C2-O3
ΔE -3 kJ/mol

C/N=C(\C)C(C)(Cl)[NH:1][CH2:2][OH:3]>>C/N=C(\C)C(C)(Cl)[NH2:1].[CH2:2]=[O:3]
broken N1-C2, O3-H4; formed N1-H4
ΔE +76 kJ/mol

C/N=C(\C)C(C)(Cl)[NH:1][CH2:2][OH:3]>>C/N=C(\C)C(C)(Cl)[N:1]=[CH2:2].[OH2:3]
broken N1-H4, C2-O3; formed O3-H4
ΔE +61 kJ/mol

C[C@H:1]1C[C@:2](C)([Cl:3])N=N1>>C[C:1]1=NN=[C:2](C)C1.[ClH:3]
broken C1-H4, C2-Cl3; formed Cl3-H4
ΔE +25 kJ/mol

C[C@H]1C[C@:1]([CH3:2])([Cl:3])N=N1>>CC1C[C:1](=[CH2:2])N=N1.[ClH:3]
broken C1-Cl3, C2-H4; formed Cl3-H4
ΔE +78 kJ/mol

C[C@@H]1N=N[C@@:2](C)([Cl:3])[CH2:1]1>>CC1N=N[C:2](C)=[CH:1]1.[ClH:3]
broken C1-H4, C2-Cl3; formed Cl3-H4
ΔE +61 kJ/mol

C[C@]1(Cl)C[C@H:1](C)[N:2]=N1>>CC1(Cl)C[C:1](C)=[NH+:2][N-]1
broken C1-H3; formed N2-H3
ΔE +65 kJ/mol

C[C@H]1C[C@:1]([CH3:2])([Cl:3])N=N1>>C[C@H]1C[C@H:1]([CH2:2][Cl:3])N=N1
broken C1-Cl3, C2-H4; formed C1-H4, C2-Cl3
ΔE +12 kJ/mol